Calculated reactions, lowest barriers found (electronic energies, gas phase; closed-shell steps only; ±0.03 eV)

Reactant: CO/N=C(\Cl)N1COC(=S)C1
Product: CO/N=C(\Cl)N(C=O)CC=S
Reaction energy: -0.04 eV
Barrier: 3.24 eV

Reactant: CO/N=C(\Cl)N1COC(=S)C1
Product: CO/N=C(\Cl)N(C=O)C[C]S
Reaction energy: +1.89 eV
Barrier: 3.39 eV

Reactant: CO/N=C(\Cl)N1COC(=S)C1
Product: OC/N=C(\Cl)N1COC(=S)C1
Reaction energy: -1.61 eV
Barrier: 3.73 eV

Reactant: CO/N=C(\Cl)N1COC(=S)C1
Product: CO/N=C(\Cl)N(C=C=S)CO
Reaction energy: +1.06 eV
Barrier: 3.76 eV